Calculated reactions, lowest barriers found (gas phase, no zero-point energy)

From C=C=C1OC1C(=C)C

| product | barrier (kJ/mol) | reaction energy (kJ/mol) |
|---|---|---|
| C=C(C)C1C(=C)C1=O | 98 ± 9 | -58 ± 1 |